Isomers by computed energy, kcal/mol (electronic energies, gas phase; best shapes found; ±0.6 kcal/mol)

isomer,energy
COC(=N)C(C)SN(C)O,0.0
CC(SN(C)O)C(=N)CO,3.6
C[C@@H](SN(C)O)[C@]1(N)CO1,16.6

isomer,energy
C=C1C(=N)CCN1C,0.0
C=CN1CCC(=N)C1,4.8
C=CN(C)CCC#N,5.0
CN1CC=C=NCC1,40.0

isomer,energy
CN(C)/C=C/S(C)(=O)=O,0.0
C=S(=O)(O)/C=C/N(C)C,47.7
CN1CC1C=S(C)(=O)O,58.1

isomer,energy
N#CC1=CCNS1,0.0
N#C[C-]1CCN=[S+]1,15.6
N=C=C1C=CNS1,24.0

isomer,energy
C=C=C(C)C/C=N\C,0.0
C=CN(C)CC#CC,4.3
CC1=C=CN(C)C1C,16.4
C=C[NH+](C)CC#C[CH2-],64.5

isomer,energy
C=CC(=S)C(Br)C(=C)C#N,0.0
C=C=C=N/C(C=C)=C(\S)Br,44.0
C=C=C=N[C@@]1(C=C)S[C@@H]1Br,45.2
C=C=C=NC(Br)(C=C)C=S,48.2
Br[C@H]1S[C@@]12[C@@H]1CCC#CN12,84.6